Partners for CCC(=O)N=[N+]=[N-]: lowest computed barriers found (electronic energies, gas phase; reactants and products apart; machine-learned potential, ±0.6 kcal/mol)

barrier and reaction energy in kcal/mol
trimethylphosphine → CCC1=N[N+](=[N-])P(C)(C)(C)O1   19.5   18.0
pyridine → CCC(=O)N1N=N[C@@H]2C=CC=N[C@@H]21   35.4   4.2
hydrogen cyanide → CCC(=O)n1cnnn1   28.2   -22.0
hydrogen bromide → CCC(=O)Br.[N-]=[N+]=N   23.4   4.8
methanol → CC/C(O)=N/N=N\OC   35.6   22.1